Computed reactions and their energies (gas phase, no zero-point energy; relative to separate molecules; closed-shell steps only; from a machine-learned potential, ±3 kJ/mol)

Start: C=CC=C.CC(=O)NS(C)=O

| product | reaction energy (kJ/mol) | kind |
|---|---|---|
| C=CCCO[S+](C)/N=C(/C)[O-] | 13 | addition |
| C=CCCO/C(C)=N\S(C)=O | -2 | addition |
| C=C=CCC(C)(O)NS(C)=O | 29 | addition |
| C=CCCO[S+]([CH2-])NC(C)=O | 94 | addition |
| C=CC(C)O[S+]([CH2-])NC(C)=O | 84 | addition |

---

Start: CC(=O)NF.O=P(O)(O)O

| product | reaction energy (kJ/mol) | kind |
|---|---|---|
| CC(O)(NF)OP(=O)(O)O | -36 | addition |

---

Start: N#Cc1ccc(CC(N)=O)cc1.P

| product | reaction energy (kJ/mol) | kind |
|---|---|---|
| N#Cc1ccc(CC(N)OP)cc1 | -15 | addition |